Computed reactions and their energies (gas phase, no zero-point energy; relative to separate molecules; ±0.8 kcal/mol)

C=NC#[C:2]BO.CCC(N)S[NH2:1] → C=N/[C-]=[C:2](/BO)[NH2+:1]SC(N)CC (addition): formed N1-C2; energy change 20 kcal/mol